Isomers, calculated energies in kcal/mol (gas phase, no zero-point energy; best shapes found; ±0.7 kcal/mol)

C[C@]1(O)OCN[C@H]1CCBr < CC(=O)C(CCBr)NCO < C=NC(CCBr)C(C)(O)O < C=C(O)C(CCBr)NCO
0.0, 6.0, 10.8, 17.4

CC(C)(F)/C(F)=C(/O)C=N < CC(F)C/C(F)=C(\O)C=N < C[C@]1(F)C[C@@]1(F)/C(O)=C\N
0.0, 3.3, 16.1

C=CC(=S)N(C)CO/N=C/C < C=CC(=S)N(C)CO/N=C\C < C=C=C1N(C)CO/S1=N/CC < C=C=C1SN(CC)OCN1C
0.0, 0.4, 28.4, 37.5

C/C(Cl)=C1/CCO[Si]1(C)C < C/C(Cl)=C1/CCOC[SiH]1C < C=C/C(=C(/C)Cl)[SiH](C)CO < C[C@]1(Cl)[C@@H]2CCOC[Si@@]21C < [CH2-][SiH]1/C(=C(\C)Cl)CC[O+]1C < C=C(Cl)/C(CCOC)=[SiH]/C
0.0, 46.8, 57.6, 63.0, 86.1, 89.6